Computed reactions, easiest found (electronic energies, gas phase; products apart)

Reactions of C=C1CCC1SC

| product | barrier (kcal/mol) | reaction energy (kcal/mol) |
|---|---|---|
| C=S.CC1=CCC1 | 44.9 ± 0.5 | 28.2 ± 0.5 |
| C=C1CC[CH-][S+]1C | 69.5 ± 2.1 | 36.1 ± 0.5 |
| C=[S+][CH-]C(=C)CC | 82.0 ± 0.6 | 23.6 ± 0.5 |
| C#CCCCSC | 108.1 ± 0.5 | 8.8 ± 0.5 |

Reactions of C=[O+]C(C)(C)C

| product | barrier (kcal/mol) | reaction energy (kcal/mol) |
|---|---|---|
| C=[O+]CC(C)C | 30.1 ± 0.2 | 9.4 ± 0.2 |
| CC/C(C)=[O+]/C | 55.0 ± 0.2 | -13.3 ± 0.2 |